Isomers, calculated energies in kcal/mol (electronic energies, gas phase; best shapes found; ±0.5 kcal/mol)

C[C@@]12CNC[C@@](C)(C1)OC2  0.0
CC1=CC(C)(CO)CNC1  10.7
C[C@@H]1CNC[C@@]2(C)CO[C@@H]12  21.6
[CH2-][NH+]1CC(C)=CC1(C)CO  73.2

---

C=CC[C+]1CCC(C)C1  0.0
C=CCC1CC[C+](C)C1  1.8
C=CCC1CC[CH+]CC1  12.5
C=CCC1(C)C[CH+]CC1  14.0
C=CC[C@@H]1[CH+]C[C@@H](C)C1  14.0

---

CCCCCC=N  0.0
CCCC/C=C/N  2.0
CCC/C=C/CN  5.8
CCCCC1CN1  15.9
[CH2-]/[NH+]=C/CCCC  39.9
CCCC[C-]1C[NH2+]1  68.5

---

C[C+]1CCC(c2ccccc2)C1  0.0
C[C@@]12CC[C@@H](C1)C1=C[CH+]C=C[C@H]12  0.0
C[C@H]1C[C@@H]2[C@H](C1)C21C=C[CH+]C=C1  0.7
C=C(C)C[C+](C)c1ccccc1  2.9

---

CC(=O)N/C=N/C=C(C)C  0.0
C=C(C)/C=N/CNC(C)=O  8.5
C=C(C)/C=N/C/N=C(\C)O  22.3

---

C#CCCN=C=C  0.0
C#CN1CCC1=C  5.3
[C-]1=CCC2=[N+]1CC2  25.9